Isomers by computed energy, kJ/mol (electronic energies, gas phase; best shapes found; machine-learned potential, ±3 kJ/mol)

| isomer | energy |
|---|---|
| C=C1NNCC1(C)CN | 0 |
| C=C(NNC)/C(C)=C/N | 50 |
| C=C(NNC)C(C)C=N | 52 |